Isomers by computed energy, kcal/mol (electronic energies, gas phase; best shapes found; machine-learned potential, ±0.6 kcal/mol)

CNCC1=CC(F)NC1  0.0
CNCC1=C(F)CNC1  10.2
C=NC/C(=C/F)CNC  23.4

CCSC[C@@H]1CN[C@H](C)O1  0.0
CCSC/C=C/NC(C)O  6.6
C/C=N\CC(O)CSCC  8.5
C=CNCC(O)CSCC  11.6
CCS/C=C/CNC(C)O  11.6
C=COC(CN)CSCC  17.5

S=C1CC2=NCC=C2O1  0.0
C=CC(=O)C(=N)C=C=S  18.1
C#CC1=C(N)CC(=S)O1  24.5
C=C=C1OC(=S)CC1=N  25.2
C=C=C(C#N)OC(C)=S  30.1
C=C=C(O)C(=N)C=C=S  42.1
C=C=C1OC(=S)[C@@H]2N[C@H]12  42.5

CC1(C)CCC(=N)C1F  0.0
CCC(C)(C)C(F)C#N  4.0
[C-]#[N+]C(C)(C)C(F)CC  17.9
[C-]#[N+][C@@](C)(CC)[C@@H](C)F  18.2
CC[C@@]1(C)CC(=N)[C@@H]1F  20.8
CCC(C)(C)C1(F)C=N1  37.2
CC1(C)CCN[C]C1F  39.4